Computed reactions and their energies (gas phase, electronic energies; reactants and products apart; closed-shell steps only; ±2 kJ/mol)

Reactions of C=C=C=CC(C)(N)OC

| product | reaction energy (kJ/mol) | kind |
|---|---|---|
| C#CC=C.COC(C)=N | 6 |  |
| C=C=C=CC(C)=N.CO | 49 | loss of methanol |
| C=C=C=C.COC(C)=N | 40 |  |

---

Reactions of CC1CN(O)C(=N)O1

| product | reaction energy (kJ/mol) | kind |
|---|---|---|
| CC1C=NC(=N)O1.O | -99 | loss of water |
| C=CCN(O)C(N)=O | -17 |  |
| CC(O)CN([O-])C#[NH+] | 188 |  |
| C=CCN(O)C(=N)O | 58 |  |
| CC(O)CN(O)C#N | 83 |  |
| CC(C)OC(=N)N=O | 98 |  |

---

Reactions of O=C=C1SC1Cl.SC=C=C1CC1

| product | reaction energy (kJ/mol) | kind |
|---|---|---|
| O=C1C(=C2CC2)[C@@H](S)[C@@]12S[C@H]2Cl | -227 | [2+2] cycloaddition |
| O=C(C(C=S)=C1CC1)[C@@H]1S[C@H]1Cl | -261 | addition |